Calculated reactions, lowest barriers found (electronic energies, gas phase; relative to separate molecules; products apart, ions in contact; closed-shell steps only; from a machine-learned potential)

{
 "reactant": "CC(=O)/C=C\\F.P",
 "reactions_kj_mol": [
  {
   "product": "CC(O)(P)/C=C\\F",
   "barrier": 180,
   "reaction_energy": -39,
   "error": 2,
   "type": "addition"
  }
 ]
}
{
 "reactant": "C=C1NCPS1.CC1(Br)NC1=S",
 "reactions_kj_mol": [
  {
   "product": "CC1(Br)N=C1[S-].CC1=[NH+]CPS1",
   "barrier": -8,
   "reaction_energy": -68,
   "error": 4,
   "type": "hydrogen transfer between molecules"
  },
  {
   "product": "C[C@@]1(Br)N[C@H]1SCC1=NCPS1",
   "barrier": 62,
   "reaction_energy": -143,
   "error": 4,
   "type": "addition"
  },
  {
   "product": "C[C@@]1(Br)N[C@@]1(S)CC1=NCPS1",
   "barrier": 63,
   "reaction_energy": -149,
   "error": 4,
   "type": "addition"
  }
 ]
}
{
 "reactant": "C=CC(=O)CC(C)C",
 "reactions_kj_mol": [
  {
   "product": "C=C(C)C.CC=C=O",
   "barrier": 267,
   "reaction_energy": 113,
   "error": 2
  },
  {
   "product": "C=C/C(O)=C\\C(C)C",
   "barrier": 284,
   "reaction_energy": 41,
   "error": 1,
   "type": "[1,3] hydrogen shift"
  },
  {
   "product": "CC(C)[C@@H]1C(=O)[C@H]1C",
   "barrier": 296,
   "reaction_energy": 95,
   "error": 1
  },
  {
   "product": "C=C=C(O)CC(C)C",
   "barrier": 299,
   "reaction_energy": 105,
   "error": 1,
   "type": "[1,3] hydrogen shift"
  }
 ]
}
{
 "reactant": "C=CC/C=C/C(C)=O.F",
 "reactions_kj_mol": [
  {
   "product": "C=CCC(F)/C=C(/C)O",
   "barrier": 83,
   "reaction_energy": -16,
   "error": 3,
   "type": "addition"
  },
  {
   "product": "C=CCC(F)CC(C)=O",
   "barrier": 185,
   "reaction_energy": -57,
   "error": 3,
   "type": "addition"
  },
  {
   "product": "CC(=O)/C=C/CC(C)F",
   "barrier": 189,
   "reaction_energy": -70,
   "error": 3,
   "type": "addition"
  },
  {
   "product": "CC(=O)/C=C/CCCF",
   "barrier": 216,
   "reaction_energy": -55,
   "error": 3,
   "type": "addition"
  }
 ]
}
{
 "reactant": "COCCC(=O)/C=C/CCl",
 "reactions_kj_mol": [
  {
   "product": "COCCC1=CC(CCl)O1",
   "barrier": 223,
   "reaction_energy": 100,
   "error": 3,
   "type": "ring closure (ring of 4)"
  },
  {
   "product": "COCCC(O)=C=CCCl",
   "barrier": 294,
   "reaction_energy": 106,
   "error": 3,
   "type": "[1,3] hydrogen shift"
  },
  {
   "product": "C=COC.O=C/C=C/CCl",
   "barrier": 313,
   "reaction_energy": 102,
   "error": 3
  },
  {
   "product": "C=C=CC(=O)CCOC.Cl",
   "barrier": 325,
   "reaction_energy": 119,
   "error": 3,
   "type": "loss of hydrogen chloride"
  },
  {
   "product": "CO[C@@H]1C(=O)CC[C@@H]1CCl",
   "barrier": 363,
   "reaction_energy": -71,
   "error": 9
  }
 ]
}
{
 "reactant": "C[Si]1(O)CC1=O",
 "reactions_kj_mol": [
  {
   "product": "C=[Si](C)O.[C-]#[O+]",
   "barrier": 29,
   "reaction_energy": -12,
   "error": 2,
   "type": "retro-[2+1] cycloaddition"
  }
 ]
}